Computed reactions, easiest found (gas phase, electronic energies; relative to the pair in contact; products in contact; closed-shell steps only; machine-learned potential)

C#CCC=O.O=[N+]=O
1. O=CCC(C=O)=[N+]=O; ΔE -52.9 ± 0.6 kcal/mol, Ea = 31.3 ± 0.6 kcal/mol


O=CCc1ccccc1.O=[N+]=O
1. O=CCC1=C[C@@H]2C=C[C@H]1[N+](=O)O2; ΔE 1.5 ± 0.9 kcal/mol, Ea = 11.1 ± 0.8 kcal/mol  ([4+2] cycloaddition)
2. O=CCC1=C[C@@H]2C=C[C@H]1O[N+]2=O; ΔE 2.2 ± 0.9 kcal/mol, Ea = 13.5 ± 0.8 kcal/mol  ([4+2] cycloaddition)


O=CCCO.O=[N+]=O
1. O=[N+](O)O/C=C/CO; ΔE 14.8 ± 0.6 kcal/mol, Ea = 38.1 ± 0.6 kcal/mol  (addition)


C=O.O=[N+]=O
1. C#[O+].O=[NH+][O-]; ΔE 4.6 ± 0.4 kcal/mol, Ea = 28.7 ± 0.4 kcal/mol  (hydrogen transfer between molecules)
2. C#[O+].O=NO; ΔE -20.5 ± 0.3 kcal/mol, Ea = 40.7 ± 2.0 kcal/mol  (hydrogen transfer between molecules)


O=C[SiH3].O=[N+]=O
1. O=NO.[O+]#C[SiH3]; ΔE -49.0 ± 0.4 kcal/mol, Ea = 21.0 ± 0.4 kcal/mol  (hydrogen transfer between molecules)


C[C+](C)C.O=CO
1. C[O+]1C(O)C1(C)C; ΔE 19.7 ± 0.3 kcal/mol, Ea = 116.8 ± 0.4 kcal/mol


C[C+](C)C.O=CCl
1. CC(C)C/[O+]=C\Cl; ΔE 3.9 ± 0.5 kcal/mol, Ea = 19.2 ± 0.5 kcal/mol  (addition)
2. C[C+](C)CC=O.Cl; ΔE 9.2 ± 0.5 kcal/mol, Ea = 37.1 ± 0.5 kcal/mol


C=C[O-].CC(=O)Cc1ccco1
1. C=C([O-])Cc1ccco1.C=CO; ΔE 3.7 ± 0.5 kcal/mol, Ea = 8.9 ± 0.5 kcal/mol  (hydrogen transfer between molecules)